Calculated barriers (electronic energies, gas phase; from a machine-learned potential, ±0.03 eV)

From NC(=O)C(O)C(=S)CO
1. N=C=O.O/C=C(\S)CO; barrier 2.00 eV  (loss of isocyanic acid)
2. N=C(O)C(O)C(=S)CO; barrier 2.29 eV  ([1,3] hydrogen shift)
3. N.O=C1OCC(=S)C1O; barrier 2.33 eV  (loss of ammonia)
4. NC(=O)C(O)/C(S)=C\O; barrier 2.87 eV  ([1,3] hydrogen shift)
5. N[C@H]1OS/C(=C/O)[C@H]1O; barrier 4.18 eV